Loss of ammonia, calculated reaction energy (gas phase, electronic energies; products apart; closed-shell steps only; ±0.7 kcal/mol)

reaction energy in kcal/mol
C[C@H]1CC[C@H](N)O1>>CC1CC=CO1.N  19.3
CCOC(C)(F)C(C)(N)N>>C=C(N)C(C)(F)OCC.N  16.5
COCC(C)(N)S>>C=C(S)COC.N  17.5
CCOC(C)(F)C(C)(N)N>>CCOC(C)(F)C(C)=N.N  14.4
C=C(COC)C(N)C[SiH3]>>C=C(/C=C/[SiH3])COC.N  11.2
CC#C/C(N)=C(\C)N(C)N>>CC#CC(=N)/C(C)=N\C.N  -9.3